Computed reactions and barriers (electronic energies, gas phase; reactants and products apart; closed-shell steps only; from a machine-learned potential)

C/C(C#[CH:3])=[CH:4]\Cl.NCC[CH:1]=[S:2]>>CC1=C=[CH:3][C@H:1](CCN)[S:2][C@@H:4]1Cl
formed C1-C3, S2-C4
barrier 14.8 ± 0.8 kcal/mol, ΔE = -19.6 ± 0.8 kcal/mol

C#C/C([CH3:3])=[CH:4]/Cl.NCC[CH:1]=[S:2]>>C#CC(=[CH2:3])[C@@H:4](Cl)[C@H:1](CCN)[SH:2]
broken C3-H5; formed C1-C4, S2-H5
barrier 25.4 ± 0.8 kcal/mol, ΔE = -18.9 ± 0.8 kcal/mol

C#C/[C:3](C)=[CH:4]/Cl.NC[CH2:1]C=[S:2]>>C#C[C@H:3](C)[C@@H:4](Cl)[S:2]/C=[CH:1]\CN
broken C1-H5; formed S2-C4, H5-C3
barrier 29.6 ± 0.8 kcal/mol, ΔE = -18.8 ± 0.8 kcal/mol


O[C:3]1=[CH:2]OC(S[NH2:1])[SiH2]1>>O[C@@H:3]1[SiH2][C@@H]2O[C@H:2]1[NH:1]S2
broken N1-H4; formed N1-C2, C3-H4
barrier 61.2 ± 0.6 kcal/mol, ΔE = -6.0 ± 0.6 kcal/mol

NSC1O[CH:1]=[C:2]([OH:3])[SiH2:4]1>>NS[C@H]1O[C@H:1]([CH:2]=[O:3])[SiH2:4]1
broken C2-Si4, O3-H5; formed C1-Si4, C2-H5
barrier 68.1 ± 0.6 kcal/mol, ΔE = +8.0 ± 0.6 kcal/mol

NSC1O[CH:1]=C([OH:2])[SiH2]1>>NSC1O[CH2:1]C(=[O:2])[SiH2]1
broken O2-H3; formed C1-H3
barrier 71.3 ± 0.6 kcal/mol, ΔE = -3.0 ± 0.6 kcal/mol

NSC1[O:1]C=C(O)[SiH2:2]1>>NSC1[OH+:1]C=C(O)[SiH-:2]1
broken Si2-H3; formed O1-H3
barrier 72.9 ± 0.6 kcal/mol, ΔE = +58.1 ± 0.6 kcal/mol

OC1=COC([S:2][NH2:1])[SiH2:3]1>>OC1=CO[C@H]([SH:2])[Si@@H:3]1[NH2:1]
broken N1-S2, Si3-H4; formed N1-Si3, S2-H4
barrier 76.5 ± 2.1 kcal/mol, ΔE = -35.3 ± 0.6 kcal/mol


CC/[N:1]=[C:2](\CN)C[OH:3]>>CC[NH:1][C:2]1(CN)C[O:3]1
broken O3-H4; formed N1-H4, C2-O3
barrier 42.3 ± 0.6 kcal/mol, ΔE = +11.5 ± 0.6 kcal/mol

CC/[N:1]=C(\CN)[CH2:2]O>>CC[NH:1]/C(CN)=[CH:2]/O
broken C2-H3; formed N1-H3
barrier 67.4 ± 0.6 kcal/mol, ΔE = +2.5 ± 0.6 kcal/mol

NC/C(CO)=[N:3]\[CH2:2][CH3:1]>>NCC(CO)=[NH:3].[CH2:1]=[CH2:2]
broken C1-H4, C2-N3; formed N3-H4
barrier 72.7 ± 0.6 kcal/mol, ΔE = +17.8 ± 0.6 kcal/mol

C[CH2:1]/N=C(/CO)[CH2:2][NH2:3]>>C/[CH:1]=N\C(CO)=[CH2:2].[NH3:3]
broken C1-H4, C2-N3; formed N3-H4
barrier 82.3 ± 2.1 kcal/mol, ΔE = +13.6 ± 0.6 kcal/mol

NC/C(=N\[CH2:2][CH3:1])[CH2:3]O>>NC/C(N=[CH2:2])=[CH:3]/O.[CH4:1]
broken C1-C2, C3-H4; formed C1-H4
barrier 102.3 ± 0.6 kcal/mol, ΔE = +14.2 ± 0.6 kcal/mol

CC/N=[C:1](\CN)[CH2:2][OH:3]>>CC/N=[CH:1]\CN.[CH2:2]=[O:3]
broken C1-C2, O3-H4; formed C1-H4
barrier 103.2 ± 0.6 kcal/mol, ΔE = +25.4 ± 0.6 kcal/mol


C/C=C(\C)[C:1](CC)([NH2:2])[O:3]CC>>C/C=C(\C)[C:1](CC)=[NH:2].CC[OH:3]
broken C1-O3, N2-H4; formed O3-H4
barrier 49.5 ± 0.8 kcal/mol, ΔE = +13.0 ± 0.8 kcal/mol

C/C=C(\C)[C:1](N)([CH2:2]C)[O:3]CC>>C/C=C(C)/[C:1](N)=[CH:2]\C.CC[OH:3]
broken C1-O3, C2-H4; formed O3-H4
barrier 61.7 ± 0.8 kcal/mol, ΔE = +18.2 ± 0.8 kcal/mol

CCOC(CC)(/[C:2](C)=[CH:1]/C)[NH2:3]>>CCO[C@@]1(CC)[C@:2](C)([CH2:1]C)[NH:3]1
broken N3-H4; formed C1-H4, C2-N3
barrier 86.7 ± 2.1 kcal/mol, ΔE = +11.4 ± 0.8 kcal/mol

C/C=[C:1](\C)[C:2](CC)(OCC)[NH2:3]>>C/C=[CH:1]\C.CCO[C:2](CC)=[NH:3]
broken C1-C2, N3-H4; formed C1-H4
barrier 94.3 ± 0.8 kcal/mol, ΔE = +10.2 ± 0.8 kcal/mol


CC1([CH:2]=[S:3])CC[NH:4]C(=[CH2:1])C1>>CC12CC[N:4]=C(C1)[CH2:1][S:3][CH2:2]2
broken N4-H5; formed C1-S3, C2-H5
barrier 39.7 ± 0.7 kcal/mol, ΔE = -9.2 ± 0.7 kcal/mol

CC1(C=S)CC[NH:2]C(=[CH2:1])C1>>CC1(C=S)CC[N:2]=C([CH3:1])C1
broken N2-H3; formed C1-H3
barrier 61.1 ± 0.7 kcal/mol, ΔE = -6.7 ± 0.7 kcal/mol

CC1(C=S)CC(=[CH2:1])[NH:4][CH2:3][CH2:2]1>>CC(C=S)(CC([CH3:1])=[NH:4])[CH:2]=[CH2:3]
broken C2-H5, C3-N4; formed C1-H5
barrier 69.3 ± 0.7 kcal/mol, ΔE = +13.8 ± 0.7 kcal/mol

CC1(C=S)C[C:2](=[CH2:1])[NH:4][CH2:3]C1>>C[C@]1(C=S)C[C@:2]2([CH2:1][NH:4]2)[CH2:3]C1
broken C3-N4; formed C1-N4, C2-C3
barrier 88.0 ± 2.1 kcal/mol, ΔE = +13.6 ± 0.7 kcal/mol

C=C1CC(C)(C=S)[CH2:1][CH2:2][NH:3]1>>C=C(CC(C)(C=S)[CH3:1])[N:3]=[CH2:2]
broken C1-C2, N3-H4; formed C1-H4
barrier 111.5 ± 0.7 kcal/mol, ΔE = +18.6 ± 0.7 kcal/mol


NN1CCC[C:1]1([SH:2])[C:3]#CF>>FC#[CH:3].NN1CCC[C:1]1=[S:2]
broken C1-C3, S2-H4; formed C3-H4
barrier 49.3 ± 0.8 kcal/mol, ΔE = -0.5 ± 0.7 kcal/mol

NN1CC[CH2:1][C:2]1(C#CF)[SH:3]>>NN(CC[CH3:1])[C:2](C#CF)=[S:3]
broken C1-C2, S3-H4; formed C1-H4
barrier 77.7 ± 0.7 kcal/mol, ΔE = -3.9 ± 0.7 kcal/mol

N[N:1]1CCC[C:2]1(C#CF)[SH:3]>>N[NH:1]CCC[C:2](C#CF)=[S:3]
broken N1-C2, S3-H4; formed N1-H4
barrier 78.5 ± 0.7 kcal/mol, ΔE = +12.1 ± 0.7 kcal/mol


N[C@H:1]1[O:2][CH2:3][C@@:4]12CC=CO2>>N/[CH:1]=[C:4]1\CC=CO1.[O:2]=[CH2:3]
broken C1-O2, C3-C4
barrier 46.5 ± 0.6 kcal/mol, ΔE = +17.0 ± 0.6 kcal/mol

N[C@H:1]1[O:2][CH2:3][C@@:4]12CC=CO2>>C1=CO[C:4](=[CH2:3])C1.N[CH:1]=[O:2]
broken C1-C4, O2-C3
barrier 56.5 ± 0.6 kcal/mol, ΔE = -8.4 ± 0.6 kcal/mol

N[C@H]1O[CH2:1][C@@:2]12CC=C[O:3]2>>NC1O[CH:1]=[C:2]1C/C=C\[OH:3]
broken C1-H4, C2-O3; formed O3-H4
barrier 68.7 ± 0.7 kcal/mol, ΔE = +12.5 ± 0.6 kcal/mol

N[C@H]1OC[C@@:1]12[CH2:2][CH:3]=C[O:4]2>>NC1OC/[C:1]1=[CH:2]/[CH2:3]C=[O:4]
broken C1-O4, C2-H5; formed C3-H5
barrier 69.6 ± 0.7 kcal/mol, ΔE = +5.5 ± 0.7 kcal/mol


C[C@H]1C[C@@H]1[CH+][C@H:1]1O[CH2:2]1>>C[C@H]1C[C@@H]1/C=[CH:1]\[O+]=[CH2:2]
broken C1-C2
barrier 25.9 ± 0.3 kcal/mol, ΔE = +1.7 ± 0.3 kcal/mol


C/[CH:1]=C/[C@:2]1([SiH3])[CH2:3][C@H:4]1Cl>>C[CH2:1]/C=[C:2]([SiH3])\[CH:3]=[CH:4]\Cl
broken C2-C4, C3-H5; formed C1-H5
barrier 59.2 ± 2.1 kcal/mol, ΔE = -8.6 ± 0.6 kcal/mol


C=C[C@H](C)[C@@H:1]([NH2:2])[S:3]C>>C=CC(C)[CH:1]=[NH:2].C[SH:3]
broken C1-S3, N2-H4; formed S3-H4
barrier 49.3 ± 0.6 kcal/mol, ΔE = +19.8 ± 0.6 kcal/mol

CS[C@@H:3]([C@@H:2](C)C=[CH2:1])[NH2:4]>>C/[CH:2]=C/[CH3:1].CS[CH:3]=[NH:4]
broken C2-C3, N4-H5; formed C1-H5
barrier 50.1 ± 0.6 kcal/mol, ΔE = +13.7 ± 0.6 kcal/mol

C=C[C@H:1]([CH3:2])[C@@H:3](N)[S:4]C>>C=C[C@H:1]([C@H:3](N)[CH3:2])[S:4]C
broken C1-C2, C3-S4; formed C1-S4, C2-C3
barrier 83.9 ± 0.6 kcal/mol, ΔE = -0.4 ± 0.6 kcal/mol

CS[C@H](N)[C@H]([CH:2]=[CH2:1])[CH3:3]>>CS[C@H](N)[C@@H]1[C@@H:2]([CH3:1])[CH2:3]1
broken C3-H4; formed C1-H4, C2-C3
barrier 85.2 ± 2.1 kcal/mol, ΔE = +5.0 ± 0.6 kcal/mol

CS[C@@H]([C@@H](C)[CH:2]=[CH2:1])[NH2:3]>>CS[C@H]1[C@@H](C)[CH2:2][CH2:1][NH:3]1
broken N3-H4; formed C1-N3, C2-H4
barrier 96.1 ± 0.6 kcal/mol, ΔE = -10.7 ± 0.6 kcal/mol

C[C@H]([C@@H](N)S[CH3:3])[CH:2]=[CH2:1]>>C[C@@H]1[C@@H](N)S[CH2:3][CH2:1][CH2:2]1
broken C3-H4; formed C1-C3, C2-H4
barrier 98.6 ± 0.6 kcal/mol, ΔE = -22.4 ± 0.6 kcal/mol


C[C@@:1]1([NH2:2])N2CC[N:4]([F:5])[C@@H:3]21>>C[C:1](N1CC[N:4]=[CH:3]1)=[NH:2].[FH:5]
broken C1-C3, N2-H6, N4-F5; formed F5-H6
barrier 13.1 ± 0.7 kcal/mol, ΔE = -66.6 ± 0.6 kcal/mol

C[C@:1]1([NH2:2])[C@H]2N(F)CC[N:3]21>>C[C:1](C1N(F)CC[NH:3]1)=[NH:2]
broken C1-N3, N2-H4; formed N3-H4
barrier 37.4 ± 0.7 kcal/mol, ΔE = -21.1 ± 0.6 kcal/mol


C1[CH:3]2C[N:4]12.FC1([CH:2]=[CH2:1])CO1>>F[C@@]1([C@H:2]2[CH2:1][N:4]3C[CH:3]2C3)CO1
broken C3-N4; formed C1-N4, C2-C3
barrier 47.6 ± 2.1 kcal/mol, ΔE = -44.5 ± 0.7 kcal/mol